Loss of ammonia: 12 computed examples (electronic energies, gas phase; products apart; closed-shell steps only)

(reaction energy; kcal/mol)
C/C(=C(\O)CBr)C(C)(N)N>>C/C(N)=C(/C)C(=O)CBr.N  -1.9 ± 0.7
CCN1C=CC1(N)O>>CCN1C=CC1=O.N  +3.2 ± 0.6
CC(N)CCCNO>>C=CCCCNO.N  +17.2 ± 0.6
NC/C(CO)=C(/O)CF>>C=C(CO)C(=O)CF.N  +5.6 ± 0.6
C=C[C@](C)(F)[C@H](N)NCC>>C=CC(C)(F)/C=N\CC.N  +17.2 ± 0.7
N/C=N/C(CN)=C(\O)N=O>>C=C(/N=C/N)C(=O)N=O.N  +20.3 ± 2.1
CCC/C(CN)=C(/O)CC>>C=C(CCC)C(=O)CC.N  +4.9 ± 0.7
C[C@H](N)[C@@](N)(Cl)OCN>>C=CC(N)(Cl)OCN.N  +21.5 ± 0.6
CO[C@]1(F)C=CC[C@H]1N>>COC1(F)C=CC=C1.N  +21.9 ± 0.6
N/N=C1/OCNC1N>>N.N/N=C1\C=NCO1  +10.4 ± 0.6
CN(N)C(F)=C1COC1>>C=NC(F)=C1COC1.N  -11.3 ± 0.6
C=CS[C@H](C)[C@H](N)O>>C=CSC(C)C=O.N  +9.7 ± 0.6